Calculated relative energies of isomers, kcal/mol (electronic energies, gas phase; best shapes found; machine-learned potential, ±0.5 kcal/mol)

C/N=C(/C)CO ≈ C=C(CO)NC < C=C(N)COC < CNC1(C)CO1
0, 0, 4, 10

---

CC1CCC=CNP1C < CCCC/C=C\N=P\C < C/P=C(\C)CCCC=N < C/P=C(\C)CC/C=C\N
0, 20, 24, 25